Easiest reactions found, calculated (gas phase, electronic energies; reactants and products apart; closed-shell steps only)

Start: C=C(CN(S)C(=C)N)SC

| product | barrier (kJ/mol) | reaction energy (kJ/mol) |
|---|---|---|
| C=C(CC/C(N)=N/S)SC | 135 ± 3 | -85 ± 3 |
| C=C(N)N([S-])C/C(C)=[S+]\C | 138 ± 3 | 68 ± 3 |
| C=C(CC/C(N)=N\S)SC | 170 ± 3 | -73 ± 3 |
| C=C(CN(S)C(C)=N)SC | 250 ± 3 | -34 ± 3 |
| C=C(N)[NH+]([S-])/C=C(\C)SC | 361 ± 3 | 53 ± 3 |

Start: C1=C2NCCC2CCC1

| product | barrier (kJ/mol) | reaction energy (kJ/mol) |
|---|---|---|
| C=C.C=CC1=CCCN1 | 287 ± 3 | 185 ± 3 |
| C=CC1CCCCC1=N | 326 ± 9 | 39 ± 3 |
| C=CCCC1=CCCN1 | 373 ± 3 | 89 ± 3 |
| C=C1CCCC=C1NC | 384 ± 9 | 52 ± 3 |
| CC/C=C\C1=CCCN1 | 416 ± 9 | 78 ± 3 |
| C=NC1=CCCCC1C | 460 ± 3 | 57 ± 3 |

Start: CC#CC1=CCCC1=S

| product | barrier (kJ/mol) | reaction energy (kJ/mol) |
|---|---|---|
| CC#CC1=CCC=C1S | 259 ± 3 | 16 ± 3 |
| CC#CC1=C(S)CC=C1 | 300 ± 3 | 11 ± 3 |
| CC#C/C=C/CC=C=S | 329 ± 3 | 122 ± 3 |
| CC#CC(=C=S)/C=C\C | 411 ± 3 | 114 ± 3 |

Start: CC(=N)C#CBr

| product | barrier (kJ/mol) | reaction energy (kJ/mol) |
|---|---|---|
| C=C(N)C#CBr | 283 ± 2 | 15 ± 2 |
| CC(Br)=C=C=N | 372 ± 9 | -3 ± 2 |
| C.N#CC#CBr | 439 ± 2 | 31 ± 2 |

Start: CCCC(C)(F)OCNCN

| product | barrier (kJ/mol) | reaction energy (kJ/mol) |
|---|---|---|
| C=NCN.CCCC(C)(O)F | 184 ± 3 | 53 ± 3 |
| C=NCOC(C)(F)CCC.N | 255 ± 3 | 51 ± 3 |
| C=N.CCCC(C)(F)OCN | 256 ± 3 | 68 ± 3 |

Start: C=CC1(Cl)CN1.OC/N=C(/O)P

| product | barrier (kJ/mol) | reaction energy (kJ/mol) |
|---|---|---|
| O/C=N/[C@](O)(P)CC[C@]1(Cl)CN1 | 155 ± 4 | -114 ± 4 |

Start: C=C1C=CON1.COC(F)=C=S

| product | barrier (kJ/mol) | reaction energy (kJ/mol) |
|---|---|---|
| CO/C(F)=C(/S)Cc1ccon1 | -7 ± 4 | -289 ± 4 |
| CO/C(F)=C(/[S-])Cc1cco[nH+]1 | 4 ± 4 | -107 ± 4 |

Start: CC1=C(SN)CN(N)C1

| product | barrier (kJ/mol) | reaction energy (kJ/mol) |
|---|---|---|
| C=C1CN(N)CC1=S.N | 215 ± 3 | 30 ± 3 |
| CC1CN(N)CC1=S=N | 346 ± 9 | 81 ± 3 |

Start: C/C(Cl)=C/CCCl

| product | barrier (kJ/mol) | reaction energy (kJ/mol) |
|---|---|---|
| C=C/C=C(/C)Cl.Cl | 249 ± 2 | 63 ± 2 |
| C=C(Cl)C1CC1.Cl | 271 ± 2 | 114 ± 2 |
| C=C=CCCCl.Cl | 280 ± 2 | 139 ± 2 |

Start: C=NOC(O)(Br)CC

| product | barrier (kJ/mol) | reaction energy (kJ/mol) |
|---|---|---|
| Br.C=NOC(=O)CC | 83 ± 2 | 12 ± 2 |
| Br.C=NO/C(O)=C\C | 115 ± 2 | 105 ± 2 |
| CCC(=O)Br.CN=O | 219 ± 2 | 81 ± 2 |
| C=NO[C@H](O)[C@@H](C)Br | 268 ± 2 | 13 ± 2 |

Start: C/N=C(\F)CN.O=C1C2OP12

| product | barrier (kJ/mol) | reaction energy (kJ/mol) |
|---|---|---|
| CNC(F)(CN)OC1=C2OP21 | 145 ± 4 | 94 ± 3 |

Start: CC(Cl)(CBr)C1=NN1

| product | barrier (kJ/mol) | reaction energy (kJ/mol) |
|---|---|---|
| CC(Cl)(CBr)N=C=N | 137 ± 9 | -209 ± 2 |
| CC(Cl)(CBr)NC#N | 162 ± 9 | -230 ± 2 |
| CC(CBr)=C1N=N1.Cl | 223 ± 9 | 63 ± 2 |
| C/C(=C\Br)C1=NN1.Cl | 239 ± 2 | 57 ± 2 |
| C/C(=C/Br)C1=NN1.Cl | 247 ± 2 | 67 ± 2 |
| C=C(CBr)C1=NN1.Cl | 248 ± 2 | 64 ± 2 |